[R]COC(=O)OC: calculated barriers against R (electronic energies, gas phase; products apart; closed-shell steps only; lowest routes found)

R = trimethylsilyl: COC(=O)OC[Si](C)(C)C → CO[C]O.C[Si](C)(C)C=O

R,barrier / eV,reaction energy / eV
H,4.68 ± 0.01,3.08 ± 0.01
methoxymethyl,4.64 ± 0.02,2.90 ± 0.02
hydroxymethyl,4.70 ± 0.01,2.83 ± 0.01
cyano,4.29 ± 0.02,3.04 ± 0.02
phenoxy,4.52 ± 0.02,2.24 ± 0.02
propargyl,4.61 ± 0.02,2.90 ± 0.02
methyl,4.65 ± 0.01,2.84 ± 0.01
trimethylsilyl,4.48 ± 0.03,3.09 ± 0.03
bromo,4.28 ± 0.02,2.58 ± 0.02
chloromethyl,4.57 ± 0.02,2.94 ± 0.02
dimethylphosphino,4.51 ± 0.03,2.89 ± 0.03
chloro,4.32 ± 0.02,2.54 ± 0.02
isopropyl,4.65 ± 0.02,2.85 ± 0.02